Isomers, calculated energies in eV (gas phase, no zero-point energy; best shapes found; from a machine-learned potential)

F/C(=N/SBr)C1C=C1 < FC(Br)(N=S)C1C=C1 < F/C(C1C=C1)=[N+](\[S-])Br
0.00, 1.14 ± 0.09, 1.60 ± 0.09

C=C=C1OC(=C)N=C(O)O1 < C=C=C(O)OC(=C)N=C=O < O=C1CCC#CO/C(O)=N\1
0.00, 0.03 ± 0.03, 0.08 ± 0.03

CCCC#CC(C)=C(C)C < CCCC#C[C@@]1(C)C[C@@H]1C < CCC=C=C=C(C)C(C)C
0.00, 0.49 ± 0.02, 0.50 ± 0.02

C[C@@]1(N)CC=C[C@H]1Br < C/C=C\C(Br)C(C)=N < CC(=N)C/C=C\CBr < CC(=N)CC/C=C\Br ≈ C[C@]12CC[C@H](N1)[C@H]2Br < CC1([NH3+])CC=C[C-]1Br
0.00, 0.51 ± 0.02, 0.52 ± 0.02, 0.58 ± 0.02, 0.58 ± 0.02, 2.64 ± 0.03

C[SiH]1OC(=N)C(=S)S1 < N=C1OC[SiH2]SC1=S < N#CC(=S)S[SiH2]CO < N=C(C=S)OC[SiH]=S < N=C=C(S)S[SiH2]C=O < N=C1OC[SiH]=[S+][C-]1S < SC12N=C1OC[SiH2]S2
0.00, 2.48 ± 0.02, 2.57 ± 0.02, 2.74 ± 0.02, 3.44 ± 0.02, 3.76 ± 0.09, 3.90 ± 0.02

C=C1CCC(OCC(F)F)=N1 < C#CCCC(=N)OCC(F)F < C=C1CC1C(=N)OCC(F)F
0.00, 1.28 ± 0.03, 1.48 ± 0.03